Calculated reaction energies (electronic energies, gas phase; products apart; closed-shell steps only; from a machine-learned potential, ±3 kJ/mol)

From C#CC(=C=O)N(C)C=O
  C#CC#CO.C=NC=O   energy change 217 kJ/mol


From C#COC(=S)C(=O)C(C)(N)O
  C#COC(S)=C=O.CC(=N)O   energy change 118 kJ/mol
  C#COC(=S)C(=O)C(C)=O.N   energy change 53 kJ/mol  (loss of ammonia)
  C#CO[C@@]1(S)O[C@@](C)(N)C1=O   energy change 37 kJ/mol
  C#COC(=S)C(=O)C(C)=N.O   energy change 62 kJ/mol  (loss of water)
  C#COC(=S)[C@@]1(O)N[C@]1(C)O   energy change 65 kJ/mol
  CC1(O)NC[C]OC(=S)C1=O   energy change 75 kJ/mol
  C#COC(=S)C(=O)C(=C)N.O   energy change 54 kJ/mol  (loss of water)


From C/N=C(\C)N(C)P(C)C[SiH3]
  CC1N(C)[SiH2]CP(C)N1C   energy change -93 kJ/mol
  C/N=C(\C)NC.C/P=C\[SiH3]   energy change 122 kJ/mol
  C=C([N-]C)[NH+](C)P(C)C[SiH3]   energy change 181 kJ/mol  ([1,3] hydrogen shift)